Easiest reactions found, calculated (electronic energies, gas phase; reactants and products apart; from a machine-learned potential)

BC.C#CC1=CCC1
→ C#C[C@@H]1CC[C@H]1BC: barrier -1.6 ± 0.6 kcal/mol   energy change -34.0 ± 0.6 kcal/mol
→ C=C(BC)C1=CCC1: barrier 0.9 ± 0.6 kcal/mol   energy change -50.9 ± 0.6 kcal/mol
→ C=C=C1CCC1BC: barrier 27.4 ± 0.6 kcal/mol   energy change -34.5 ± 0.6 kcal/mol
→ CBC=C=C1CCC1: barrier 28.4 ± 0.6 kcal/mol   energy change -41.8 ± 0.6 kcal/mol

* * *

BC.C=C(C)C1=CCC1
→ C=C(C)[C@@H]1CC[C@H]1BC: barrier -1.9 ± 0.6 kcal/mol   energy change -31.4 ± 0.6 kcal/mol
→ C=C(C)C1(BC)CCC1: barrier -1.6 ± 0.6 kcal/mol   energy change -31.1 ± 0.6 kcal/mol
→ CBC1CCC1=C(C)C: barrier 16.6 ± 0.6 kcal/mol   energy change -35.6 ± 0.6 kcal/mol
→ C=C(C)C1=CCB(C)C1.[H][H]: barrier 44.0 ± 0.7 kcal/mol   energy change -33.6 ± 0.6 kcal/mol

* * *

C1=C(C2CO2)CC1.C=P(C)(C)C
→ CP1(C)(C)CC(C2=CCC2)CO1: barrier 37.5 ± 1.0 kcal/mol   energy change -56.8 ± 0.8 kcal/mol

* * *

C=P(C)(C)C.FC(F)(F)C1=CCC1
→ CP1(C)(C)CC2(C(F)(F)F)CCC21: barrier 23.2 ± 1.0 kcal/mol   energy change -17.1 ± 0.9 kcal/mol

* * *

C=P(C)(C)C.FC(F)C1=CCC1
→ CP1(C)(C)CC2(C(F)F)CCC21: barrier 24.4 ± 0.9 kcal/mol   energy change -15.5 ± 0.8 kcal/mol

* * *

O=[N+]([O-])O.[SiH3]C1=CCC1
→ O=[N+]([O-])O[C@@H]1CC[C@H]1[SiH3]: barrier 25.2 ± 0.6 kcal/mol   energy change -21.1 ± 0.6 kcal/mol
→ ON1O[C@@H]2CC[C@]2([SiH3])O1: barrier 25.2 ± 0.7 kcal/mol   energy change -11.9 ± 0.7 kcal/mol

* * *

C#CC1=CCC1.C=[N+](C)[O-]
→ C#C[C@@]12CC[C@@H]1ON(C)C2: barrier 10.9 ± 0.7 kcal/mol   energy change -36.2 ± 0.7 kcal/mol
→ CN1CC=C(C2=CCC2)O1: barrier 13.2 ± 0.7 kcal/mol   energy change -47.6 ± 0.7 kcal/mol
→ CN1CC(C2=CCC2)=CO1: barrier 14.9 ± 0.7 kcal/mol   energy change -47.9 ± 0.7 kcal/mol

* * *

C=[N+](C)[O-].NCC1=CCC1
→ CN1C[C@@H]2CC[C@]2(CN)O1: barrier 12.6 ± 0.7 kcal/mol   energy change -41.6 ± 0.7 kcal/mol
→ CN(O)CNCC1=CCC1: barrier 22.8 ± 0.7 kcal/mol   energy change -15.7 ± 0.7 kcal/mol

* * *

C=[N+](C)[O-].FCC1=CCC1
→ CN1C[C@@]2(CF)CC[C@H]2O1: barrier 16.1 ± 0.7 kcal/mol   energy change -39.9 ± 0.7 kcal/mol

* * *

C=[N+](C)[O-].CSC1=CCC1
→ CS[C@@]12CC[C@@H]1CN(C)O2: barrier 11.3 ± 0.7 kcal/mol   energy change -36.5 ± 0.7 kcal/mol
→ CSC1=CC(CN(C)O)C1: barrier 46.3 ± 0.7 kcal/mol   energy change -21.6 ± 0.7 kcal/mol
→ CSC1=CCCON(C)C1: barrier 71.1 ± 2.1 kcal/mol   energy change -35.4 ± 0.7 kcal/mol

* * *

C=[N+](C)[O-].Clc1ccc(C2=CCC2)cc1
→ CN1C[C@@H]2C(C3=CCC3)=CC=C(Cl)[C@@H]2O1: barrier 25.5 ± 1.1 kcal/mol   energy change -1.0 ± 1.1 kcal/mol
→ CN1C[C@@]2(C3=CCC3)C=CC(Cl)=C[C@H]2O1: barrier 29.1 ± 1.1 kcal/mol   energy change 6.4 ± 1.1 kcal/mol
→ CN(CCl)Oc1ccc(C2=CCC2)cc1: barrier 45.7 ± 1.1 kcal/mol   energy change -17.3 ± 1.1 kcal/mol

* * *

C1=CCC1.C=[N+](C)[O-]
→ CN1C[C@@H]2CC[C@@H]2O1: barrier 11.3 ± 0.6 kcal/mol   energy change -39.4 ± 0.6 kcal/mol
→ C[N+](C)([O-])C1C=CC1: barrier 40.2 ± 2.1 kcal/mol   energy change -3.9 ± 0.6 kcal/mol
→ CN(O)CC1C=CC1: barrier 45.8 ± 0.6 kcal/mol   energy change -22.0 ± 0.6 kcal/mol